Easiest reactions found, calculated (gas phase, no zero-point energy; reactants and products apart; closed-shell steps only)

reaction, reaction energy, barrier (kcal/mol)
CC1COC(=C=C=O)S1 >> C=CCOC(=S)C=C=O  0.9 ± 0.6  67.0 ± 0.6
CC1COC(=C=C=O)S1 >> CC(C)=S.O=C=C=C=O  2.7 ± 0.7  75.2 ± 0.7
CC1COC(=C=C=O)S1 >> C=CCOC(S)=C=C=O  21.6 ± 0.6  76.0 ± 0.7
CC1COC(=C=C=O)S1 >> CC([S-])COC#CC#[O+]  75.7 ± 2.1  76.7 ± 2.1
CC1COC(=C=C=O)S1 >> C=C(C)SC(=O)C=C=O  -12.7 ± 0.6  81.3 ± 2.1
FSC1=C(Br)C1.OC#CC=S >> OC(=C=C[S-])C1(Br)C/C1=[S+]\F  -10.7 ± 2.1  9.9 ± 0.8
CON(Br)C(C)C(=O)Cl >> Br.CO/N=C(\C)C(=O)Cl  -12.8 ± 0.7  32.7 ± 2.1
CON(Br)C(C)C(=O)Cl >> CON(Br)C(C)=C=O.Cl  28.6 ± 0.6  46.3 ± 0.6
CON(Br)C(C)C(=O)Cl >> C/C=N/OC.O=C(Cl)Br  -3.0 ± 0.6  51.9 ± 0.6
CC[C@@H]1C[C@@]1(C)C=C=C=O >> CCC1CC(C)=CC1=C=O  -38.0 ± 0.4  40.6 ± 2.0
CC[C@@H]1C[C@@]1(C)C=C=C=O >> C=C(C=C=C=O)CCCC  -7.9 ± 0.4  59.2 ± 2.0
CC[C@@H]1C[C@@]1(C)C=C=C=O >> C=C(C=C=C=O)C(C)CC  -8.1 ± 0.4  62.1 ± 2.0
CNCSN=O.N=CCOCS >> CN(CSN=O)C(N)COCS  -16.7 ± 0.8  42.1 ± 0.8
CNCSN=O.N=CCOCS >> CNCSNC(COCS)N=O  -2.2 ± 0.8  45.2 ± 0.8
N[C@@H]1[C@@H](O)[C@@H]1C=S >> NC(C=O)/C=C/S  -13.4 ± 0.5  31.9 ± 0.5
N[C@@H]1[C@@H](O)[C@@H]1C=S >> NC(O)/C=C/C=S  -13.6 ± 0.5  34.4 ± 0.6
N[C@@H]1[C@@H](O)[C@@H]1C=S >> O[C@@H]1[C@H]2N[C@H](S)[C@@H]12  16.9 ± 0.5  44.3 ± 0.5
N[C@@H]1[C@@H](O)[C@@H]1C=S >> N[C@H]1/C(=C/S)[C@@H]1O  15.4 ± 0.5  63.6 ± 0.5